Loss of hydrogen chloride: 10 computed examples (electronic energies, gas phase; products apart; closed-shell steps only; machine-learned potential, ±0.6 kcal/mol)

barrier, reaction energy in kcal/mol
- CS[C@](C)(Cl)[C@H]1CS1 → C=C(SC)C1CS1.Cl: 33.6, 17.5
- C[C@H](Cl)[C@@]1(C)CSC=C1N → C=CC1(C)CSC=C1N.Cl: 53.9, 22.2
- CC[C@H](C)[C@@H](C)[C@](C)(N)Cl → CCC(C)/C(C)=C(/C)N.Cl: 78.6, 20.6
- C=CO/C(CC)=C(/Cl)CC → C=COC(=C=CC)CC.Cl: 73.2, 31.1
- CC(C)(Cl)C1=CC1=N → CC(C)=C=CC#N.Cl: 35.4, -16.8
- O/C(F)=C1/CC1Cl → Cl.O=C(F)C1=CC1: 30.5, 9.7
- C[C@H](CCl)[C@@](N)(Cl)OCS → CC(CCl)C(=N)OCS.Cl: 15.4, 6.1
- B/C=C(/O)Cl → BC=C=O.Cl: 43.7, -1.9
- CCCC(C)(Cl)[SiH2]C → CCC/C(C)=[SiH]\C.Cl: 71.4, 38.8
- CCCC(Cl)/C(C)=C\O → CCC/C=C(/C)C=O.Cl: 25.4, 7.8